Computed reactant, transition state and product (gas phase, electronic energies; from a machine-learned potential, ±0.5 kcal/mol)

COC1=CC1CO → C=O.COC1=CC1 (loss of formaldehyde)

Reactant (Å):
C -1.452 2.094 -0.519
O -0.175 1.485 -0.729
C 0.082 0.532 0.149
C -0.246 -0.157 1.203
C 1.116 -0.434 0.544
C 1.344 -1.717 -0.231
O 0.182 -2.168 -0.896
H -1.531 2.898 -1.240
H -1.516 2.488 0.495
H -2.244 1.364 -0.681
H -0.886 -0.367 2.037
H 2.018 -0.067 1.034
H 1.718 -2.486 0.454
H 2.103 -1.557 -0.997
H -0.568 -1.939 -0.338

Transition state (Å), 37.9 kcal/mol above it:
C -1.305 2.142 -0.498
O 0.045 1.636 -0.483
C 0.187 0.506 0.142
C -0.450 -0.470 0.924
C 1.085 -0.436 0.553
C 1.228 -1.910 -0.441
O 0.061 -2.438 -0.573
H -1.308 2.954 -1.213
H -1.567 2.507 0.491
H -1.986 1.353 -0.805
H -0.940 -0.245 1.862
H 1.977 -0.258 1.132
H 1.959 -2.454 0.176
H 1.697 -1.483 -1.339
H -0.740 -1.432 0.352

Product (Å), at 18.4 kcal/mol:
C -1.170 1.461 -0.810
O 0.202 1.408 -0.395
C 0.407 0.620 0.654
C -0.260 -0.209 1.685
C 1.240 0.048 1.460
C 0.824 -1.688 -1.325
O -0.366 -1.875 -1.244
H -1.204 2.173 -1.628
H -1.797 1.806 0.009
H -1.497 0.480 -1.146
H -0.759 0.274 2.521
H 2.224 -0.152 1.830
H 1.547 -2.457 -1.016
H 1.235 -0.747 -1.715
H -0.684 -1.170 1.402

Bond lengths, start to saddle to product (Å; atoms in order): C5–C6 1.52, 1.78, 3.31; O7–H15 0.96, 1.58, 2.76; C4–H15 2.38, 1.16, 1.09


CC(=O)C(=O)C#CC1CCC1 → CC(=O)C(O)=C=C=C1CCC1 ([1,5] hydrogen shift)

Reactant (Å):
C 4.278 -1.435 -0.237
C 2.914 -0.876 0.031
O 2.654 -0.100 0.919
C 1.804 -1.346 -0.924
O 2.079 -2.052 -1.872
C 0.474 -0.893 -0.614
C -0.634 -0.512 -0.310
C -1.938 0.001 0.057
C -2.498 1.210 -0.742
C -3.072 1.753 0.584
C -2.058 0.867 1.339
H 4.609 -1.137 -1.231
H 4.967 -1.076 0.519
H 4.238 -2.523 -0.239
H -2.665 -0.809 0.073
H -3.183 0.991 -1.556
H -1.682 1.828 -1.108
H -4.092 1.407 0.742
H -3.030 2.825 0.750
H -2.381 0.366 2.247
H -1.124 1.393 1.526

Transition state (Å), 64.6 kcal/mol above it:
C 3.467 -1.904 -0.403
C 3.113 -0.552 0.135
O 3.854 0.134 0.796
C 1.730 -0.024 -0.188
O 0.902 -0.789 -0.779
C 1.290 1.248 0.264
C 0.040 1.235 0.488
C -1.134 0.563 0.288
C -2.094 0.836 -0.900
C -3.200 1.110 0.147
C -2.334 0.421 1.228
H 3.495 -1.856 -1.492
H 4.437 -2.201 -0.020
H 2.703 -2.633 -0.140
H -0.172 -0.414 -0.283
H -2.282 -0.075 -1.468
H -1.821 1.638 -1.577
H -4.182 0.687 -0.049
H -3.295 2.176 0.342
H -2.605 -0.624 1.365
H -2.253 0.904 2.198

Product (Å), at 13.3 kcal/mol:
C 4.004 -1.973 -0.401
C 2.800 -1.245 0.133
O 2.716 -0.865 1.280
C 1.687 -1.010 -0.829
O 1.934 -1.487 -2.093
C 0.564 -0.395 -0.480
C -0.499 0.189 -0.127
C -1.601 0.799 0.258
C -2.894 1.178 -0.440
C -3.383 1.805 0.896
C -2.057 1.380 1.584
H 4.425 -1.433 -1.246
H 4.736 -2.070 0.395
H 3.712 -2.956 -0.770
H 1.167 -1.294 -2.638
H -3.473 0.325 -0.789
H -2.771 1.878 -1.265
H -4.273 1.340 1.310
H -3.534 2.879 0.850
H -2.162 0.640 2.376
H -1.437 2.195 1.952

Changing bonds at start, saddle and product (Å; atoms numbered as listed): C8–H15 1.09, 1.49, 4.52; O5–H15 5.28, 1.24, 0.96


FC(=S)[C@H]1CC=C2CC[C@@]21F → F.FC(=S)C1C=CC2=C1CC2 (loss of hydrogen fluoride)

Reactant (Å):
F 1.213 1.285 2.522
C 1.831 0.865 1.415
S 3.292 1.409 1.032
C 0.991 -0.091 0.634
C 0.169 -1.127 1.453
C -1.021 -1.410 0.549
C -1.188 -0.401 -0.302
C -1.559 0.008 -1.711
C -0.143 0.687 -1.766
C -0.088 0.602 -0.221
F -0.469 1.815 0.336
H 1.654 -0.625 -0.044
H -0.135 -0.729 2.421
H 0.757 -2.025 1.638
H -1.572 -2.339 0.581
H -2.355 0.751 -1.743
H -1.767 -0.788 -2.419
H -0.094 1.694 -2.171
H 0.599 0.048 -2.237

Transition state (Å), 58.2 kcal/mol above it:
F 1.507 -0.402 2.844
C 1.776 -0.141 1.566
S 3.070 0.688 1.122
C 0.784 -0.803 0.657
C -0.628 -1.121 1.234
C -1.547 -1.050 0.112
C -0.938 -0.336 -0.900
C -0.951 0.719 -2.001
C 0.504 1.085 -1.508
C 0.336 -0.002 -0.490
F -0.354 1.373 1.178
H 1.224 -1.738 0.285
H -0.775 0.008 1.595
H -0.741 -1.902 1.976
H -2.581 -1.359 0.181
H -1.681 1.509 -1.846
H -1.010 0.345 -3.020
H 0.586 2.054 -1.020
H 1.309 0.943 -2.225

Product (Å), at 12.3 kcal/mol:
F 1.831 -0.980 2.686
C 1.607 -0.180 1.630
S 2.109 1.337 1.616
C 0.835 -0.932 0.590
C -0.585 -1.244 1.092
C -1.521 -0.774 0.231
C -0.799 -0.119 -0.863
C -0.684 0.723 -2.123
C 0.874 0.644 -1.881
C 0.519 -0.192 -0.665
F -1.574 1.607 2.272
H 1.357 -1.879 0.414
H -1.378 0.830 1.809
H -0.765 -1.806 1.996
H -2.588 -0.886 0.350
H -1.096 1.728 -2.052
H -1.028 0.252 -3.042
H 1.340 1.602 -1.655
H 1.436 0.139 -2.666

Changing bonds at start, saddle and product (Å; atoms numbered as listed): C5–H13 1.09, 1.19, 2.33; C10–F11 1.39, 2.27, 4.03; F11–H13 3.31, 1.49, 0.92